Calculated reaction path (electronic energies, gas phase; machine-learned potential, ±0.018 eV)

C=Cc1ccc(C=C)cc1 → C=CC1=CC2CC=C2C=C1 (ring closure (ring of 4))

Reactant (Å):
C -0.552 0.661 -1.044
C 0.546 1.204 -0.397
C 1.112 0.564 0.709
C 0.527 -0.631 1.141
C -0.570 -1.176 0.494
C -1.127 -0.543 -0.621
C 2.280 1.084 1.427
C 2.936 2.220 1.168
C -2.273 -1.087 -1.358
C -2.820 -2.295 -1.192
H -0.973 1.171 -1.900
H 0.967 2.131 -0.760
H 0.943 -1.138 2.002
H -1.000 -2.097 0.864
H 2.631 0.460 2.242
H 3.795 2.504 1.756
H 2.641 2.891 0.374
H -2.686 -0.432 -2.116
H -2.443 -3.003 -0.468
H -3.662 -2.605 -1.791

Transition state (Å), 2.62 eV above it:
C -0.790 1.159 -0.986
C 0.391 1.358 -0.342
C 0.920 0.400 0.605
C 0.175 -0.685 0.986
C -1.146 -0.870 0.439
C -1.501 -0.047 -0.710
C 2.232 0.604 1.224
C 3.046 1.652 1.053
C -2.304 -0.906 -1.426
C -1.924 -2.172 -0.847
H -1.126 1.840 -1.757
H 0.984 2.229 -0.581
H 0.552 -1.345 1.757
H -1.933 -1.106 1.143
H 2.551 -0.192 1.888
H 3.997 1.693 1.563
H 2.796 2.486 0.415
H -3.074 -0.713 -2.158
H -0.933 -2.537 -1.075
H -2.646 -2.966 -0.657

Product (Å), at +1.89 eV:
C -0.917 1.293 -0.891
C 0.230 1.456 -0.198
C 0.857 0.361 0.565
C 0.189 -0.794 0.809
C -1.230 -0.917 0.379
C -1.518 -0.017 -0.790
C 2.221 0.517 1.075
C 3.025 1.574 0.906
C -2.096 -0.981 -1.533
C -1.804 -2.073 -0.518
H -1.313 2.076 -1.524
H 0.752 2.402 -0.246
H 0.662 -1.574 1.395
H -1.890 -0.741 1.236
H 2.591 -0.327 1.645
H 4.018 1.578 1.331
H 2.731 2.448 0.345
H -2.551 -0.999 -2.514
H -1.038 -2.779 -0.838
H -2.651 -2.622 -0.105

Changing bonds at start, saddle and product (Å; atoms numbered as listed): C5–C10 3.03, 1.99, 1.57


N#CC(=N)CN → N#C/C(N)=C\N ([1,3] hydrogen shift)

Reactant (Å):
N -1.376 2.103 -1.358
C -0.595 1.476 -0.776
C 0.435 0.735 -0.064
N 1.344 1.312 0.615
C 0.371 -0.763 -0.161
N -0.928 -1.217 0.313
H 1.243 2.325 0.575
H 0.464 -1.041 -1.212
H 1.235 -1.154 0.379
H -1.103 -2.170 0.031
H -0.974 -1.183 1.322

Transition state (Å), 2.79 eV above it:
N -1.661 2.350 -0.815
C -0.830 1.622 -0.461
C 0.201 0.714 -0.061
N 1.367 1.083 0.459
C 0.199 -0.713 -0.115
N -0.996 -1.435 0.119
H 1.760 1.967 0.120
H 0.804 -1.073 -0.940
H 1.505 -0.251 0.533
H -0.983 -2.365 -0.263
H -1.249 -1.476 1.093

Product (Å), at -0.20 eV:
N -1.796 1.966 0.434
C -0.829 1.339 0.304
C 0.308 0.500 0.098
N 1.574 1.076 0.373
C 0.099 -0.784 -0.256
N -1.136 -1.361 -0.491
H 1.759 1.880 -0.210
H 0.951 -1.432 -0.415
H 2.317 0.405 0.242
H -1.202 -2.334 -0.249
H -1.929 -0.830 -0.163

Bond lengths, start to saddle to product (Å; atoms in order): C5–H9 1.09, 1.53, 2.56; N4–H9 2.48, 1.34, 1.01